[1,4] shift of a group, calculated barrier and reaction energy (electronic energies, gas phase; closed-shell steps only)

barrier, reaction energy in eV
NC/C(O)=C/C(=O)CCF>>[CH-]=C(O)C[NH2+]C(=O)CCF  4.45 ± 0.03  +4.25 ± 0.03
CC1=NC(=O)CN2C=C12>>CC1=C2C=NCC(=O)N12  0.41 ± 0.03  -0.22 ± 0.03
CC/C(OC(C)(C)C)=[S+]/C>>CC/C(=[O+]\[C-](C)C)[S+](C)C  4.43 ± 0.03  +2.37 ± 0.03
CC1N/C1=N/C#CN(C)N>>CC1C(=N)N=C1[C]N(C)N  1.44 ± 0.03  -1.08 ± 0.03
CO/C(CN)=N\N>>C[NH2+]/N=C(\[O-])CN  2.30 ± 0.09  -0.24 ± 0.02
COC([O-])(F)Cc1ccc(F)cc1>>COC1C=C(F)[CH-]C=C1CC(=O)F  1.52 ± 0.04  +1.39 ± 0.04